Lowest calculated barriers found (electronic energies, gas phase; reactants and products apart; closed-shell steps only)

From COC1(C)N=N1

| product | reaction energy (kcal/mol) | barrier (kcal/mol) | kind |
|---|---|---|---|
| C[C]OC.N#N | -3.4 ± 0.4 | 24.1 ± 0.5 | retro-[2+1] cycloaddition |
| C=O.CC1=NN1 | +29.1 ± 0.4 | 55.3 ± 0.4 | loss of formaldehyde |
| CON1N=C1C | +37.9 ± 0.4 | 64.7 ± 0.5 | [1,3] shift of a group |

From N=CCSCO.[SiH3]CC1CC1

| product | reaction energy (kcal/mol) | barrier (kcal/mol) | kind |
|---|---|---|---|
| OCSCCN[SiH2]CC1CC1 | -38.8 ± 0.8 | 43.3 ± 0.8 | addition |
| CSCC=N.O[SiH2]CC1CC1 | -42.3 ± 0.8 | 73.6 ± 0.8 |  |

From C[C@]1(O)NC[C@@H]2N=C(S2)C1=N

| product | reaction energy (kcal/mol) | barrier (kcal/mol) | kind |
|---|---|---|---|
| CC1(O)NCC=NC(=S)C1=N | -28.7 ± 0.8 | 14.8 ± 0.8 | ring opening |
| CC(O)(NCC=S)C(=N)C#N | -23.2 ± 0.8 | 34.8 ± 0.8 |  |
| CC(=O)C(=N)C1=NC(CN)S1 | -26.6 ± 0.8 | 40.6 ± 0.8 |  |
| CC1(O)NC[S+]2C=N[C-]2C1=N | +26.8 ± 0.9 | 45.1 ± 0.8 | [1,2] shift of a group |

From CC(C)(C)CC(=O)/C=C(/O)S

| product | reaction energy (kcal/mol) | barrier (kcal/mol) | kind |
|---|---|---|---|
| CC(C)(C)CC(=O)C=C=O.S | +14.6 ± 0.8 | 46.9 ± 0.8 | loss of hydrogen sulfide |
| CC(C)(C)CC(=O)C=C=S.O | +18.3 ± 0.8 | 48.6 ± 0.8 | loss of water |

From CC/C=C1\CCO1

| product | reaction energy (kcal/mol) | barrier (kcal/mol) | kind |
|---|---|---|---|
| C=C=CCC.C=O | +25.7 ± 0.3 | 78.4 ± 0.4 | retro-[2+2] cycloaddition |
| CCC#CCCO | +3.1 ± 0.3 | 84.1 ± 0.4 |  |

From O=C(/C=C(\O)S)CC1CCC1

| product | reaction energy (kcal/mol) | barrier (kcal/mol) | kind |
|---|---|---|---|
| O=C(S)/C=C(\O)CC1CCC1 | -5.9 ± 0.8 | 1.5 ± 0.8 | [1,5] hydrogen shift |
| O=C(CC(O)=S)CC1CCC1 | +0.4 ± 0.8 | 48.7 ± 0.8 | [1,3] hydrogen shift |
| CC1CCC1.O=C=CC(=O)S | +21.2 ± 0.8 | 66.7 ± 0.8 |  |

From C=NN1[C@@H](CC)[C@H]1N

| product | reaction energy (kcal/mol) | barrier (kcal/mol) | kind |
|---|---|---|---|
| C=NNC(C=N)CC | -11.5 ± 0.6 | 34.9 ± 2.1 |  |
| CCC(C=N)/N=N/C | -12.6 ± 0.6 | 39.4 ± 0.6 |  |

From CC(C)[C@H]1[C@H]2C=C[C@H]21

| product | reaction energy (kcal/mol) | barrier (kcal/mol) | kind |
|---|---|---|---|
| CC(C)C1C=CC=C1 | -45.8 ± 0.3 | 26.8 ± 2.1 | ring opening |
| CC(C)=CC1C=CC1 | -18.6 ± 0.3 | 47.6 ± 0.3 |  |
| CC(C)/C=C1/C=CC1 | -19.4 ± 0.3 | 60.5 ± 2.0 |  |
| CC(C)CC1=CC=C1 | +15.2 ± 0.3 | 73.1 ± 2.0 |  |